Isomers, calculated energies in kcal/mol (gas phase, electronic energies; best shapes found; ±0.4 kcal/mol)

CC[C@H]1CCCC[C@@H]1C < CC/C=C(\C)CCCC < CCC[C@]1(C)C[C@H]1CC
0.0, 19.1, 25.2